[1,2] shift of a group, calculated barrier and reaction energy (gas phase, no zero-point energy; closed-shell steps only; ±0.6 kcal/mol)

(barrier, reaction energy; kcal/mol)
C=NC(OC)P(O)CF | C=NC(OC)P(=C)(O)F | 57.0 | -13.4
O=[N+]([O-])CBr | O=NOCBr | 66.5 | -3.4
N#COCOC1=C(N)CO1 | N#COCO[C]C1(N)CO1 | 58.6 | 50.6
N=C(S)CC(O)PS | N=C(S)CC=[PH](O)S | 70.9 | 5.9
CC(C)(Br)C(O)ON | CC(C)(Br)C(O)[NH2+][O-] | 111.3 | 13.2